Computed barriers for different R in [R]C1=CC(=O)OC1=O with methylborane (electronic energies, gas phase; relative to separate molecules; lowest routes found; from a machine-learned potential, ±0.8 kcal/mol)

R = hydroxymethyl: BC.O=C1C=C(CO)C(=O)O1 → BOC(=O)/C(=C\C(C)=O)CO

barrier, reaction energy (kcal/mol)
- dihydroxyboryl  33.2  -25.9
- hydroxymethyl  33.5  -25.3
- aminomethyl  33.8  -24.6
- isopropyl  35.1  -24.8
- methoxy  36.3  -25.6